Calculated relative energies of isomers, kcal/mol (gas phase, no zero-point energy; best shapes found; machine-learned potential, ±0.9 kcal/mol)

| isomer | energy |
|---|---|
| CC(=O)c1ccc(-c2ccco2)[nH]1 | 0.0 |
| O=CCc1ccc(-c2ccco2)[nH]1 | 13.1 |
| O=C/C=C1\CC=C(c2ccco2)N1 | 25.2 |
| c1coc(-c2ccc(C3CO3)[nH]2)c1 | 34.7 |
| C1=C[C@H](c2ccco2)N=C1[C@@H]1CO1 | 53.7 |

| isomer | energy |
|---|---|
| ClCc1ccc(Br)[nH]1 | 0.0 |
| Cl/C=C1/C=CC(Br)N1 | 10.9 |
| ClCC1C=CC(Br)=N1 | 11.5 |
| ClCC1=NC(Br)C=C1 | 12.8 |